Loss of hydrogen: 10 computed examples (electronic energies, gas phase; relative to separate molecules; products apart, ions in contact; closed-shell steps only)

(reaction energy, barrier; kcal/mol)
- BO.CC#CC1CS1 → B=O.CC#CC1CS1.[H][H]: 14.3 ± 0.6, 61.1 ± 0.6
- C1CS1 → C1=CS1.[H][H]: 69.1 ± 0.3, 136.4 ± 2.0
- CC(N=N)C1(Br)CC1 → CC(=[N+]=[N-])C1(Br)CC1.[H][H]: 28.4 ± 0.6, 53.7 ± 0.6
- COC[SH+]CC#N → CO[C][SH+]CC#N.[H][H]: 67.8 ± 0.5, 93.2 ± 0.5
- CN/C(N)=C(\N)F → C/N=C(\N)C(=N)F.[H][H]: 14.6 ± 0.5, 66.2 ± 0.5
- CC/C(P)=C(/S)N(C)C → CCC(=P)C(=S)N(C)C.[H][H]: 14.3 ± 0.6, 39.5 ± 0.6
- N=C/C(O)=C(\N)F → N=C=C(O)C(=N)F.[H][H]: 41.1 ± 0.5, 79.9 ± 0.5
- C1CS1.CCO → C1CS1.CC=O.[H][H]: 23.7 ± 0.4, 68.8 ± 0.4
- CBOCCC → CB1CCCO1.[H][H]: 10.2 ± 0.4, 52.4 ± 0.4
- CC(=S)N(C)CC=N → CC(=S)N(C)CC#N.[H][H]: 19.2 ± 0.6, 101.8 ± 0.6